Addition, calculated barrier (gas phase, electronic energies; relative to separate molecules; closed-shell steps only; machine-learned potential)

(barrier; eV)
- CO[C@@H]1N[C@@H]1Cl.FC1=C(Cl)B1 → COC1C(Cl)[NH+]1[BH-]1C(F)=C1Cl: -0.07 ± 0.03
- CC(=N)N=S.S=C1CN=CO1 → CC(N)(N=S)Sc1cnco1: 0.60 ± 0.09
- C#CC(=O)CN.C=C(S)NN → C=C(S)N[NH2+]C=C=C([O-])CN: 0.94 ± 0.03
- C=CCP(C)O.CC(=O)N=S → C=CCP(O)CS/N=C(/C)O: 0.96 ± 0.09
- C#CC/C=C/S.CS/C(S)=N/Cl → C=C(C/C=C/S)N(Cl)C(=S)SC: 1.15 ± 0.04
- C=C1[C@@H]2C(=S)[C@H]12.CSC(C)(O)Br → C=C1[C@@H]2[C@H]1[C@]2(S)O[C@@](C)(Br)SC: 1.34 ± 0.04
- C/C=C(/F)S.ClC1C=CN1 → CC[C@@](F)(S)[C@H]1C=N[C@@H]1Cl: 1.37 ± 0.03
- C/C(Br)=C\F.S=CC1CN=N1 → C=C(Br)[C@@H](F)N1C[C@@H](C=S)N1: 1.58 ± 0.03
- NC(C=O)CS.O/C=C(\O)S → N/C(=C\OC(O)(S)CO)CS: 1.59 ± 0.03
- CCNOCBr.N#C[C@@H]1O[C@H]1Br → CCN(OCBr)C(=N)[C@@H]1O[C@H]1Br: 2.16 ± 0.04
- C=Cc1cc(=O)so1.CC(O)(S)Cl → C[C@@H](O[C@@](C)(S)Cl)c1cc(=O)so1: 2.30 ± 0.04
- CC1(N)C=C1.CC1=CC1=S → CC1=C(S)C1CC1(N)C=C1: 2.68 ± 0.03
- C=NN(C)SN.COC(C)P → [CH2-][NH+](N(C)SN)C(C)(P)OC: 2.88 ± 0.09
- C/C=C1/C=CO1.CCONCN → CCON(CN)[C@@H](C)[C@H]1C=CO1: 3.49 ± 0.04
- BCC#N.CPC(C)C → BCC(=N)CC(C)PC: 3.97 ± 0.03